Isomers by computed energy, kcal/mol (gas phase, electronic energies; best shapes found; machine-learned potential)

C[C@@H]1C(=O)[C@H]2C[C@@H]12  0.0
C/C=C/CC#CO  26.7 ± 0.3
C[C@@H]1C(O)=C2C[C@H]21  51.6 ± 0.3

C/N=C(\C)C#CC(C)Cl  0.0
CNC(C)=C=C=C(C)Cl  4.4 ± 0.6
C=C([C-]=C=C(C)Cl)[NH2+]C  54.9 ± 0.6

CCC(N)NC=N  0.0
CCC(N)/N=C\N  1.0 ± 0.5
CCC(N)/N=C/N  2.0 ± 0.5
CC[C@H]1N[C@@H](N)N1  18.2 ± 0.5

C=C1C=C(C#[N+][O-])C1=O  0.0
O=C=C1CC1=C=C=NO  43.6 ± 0.6
O=C=C1CC1C#CN=O  49.6 ± 0.6